Computed reactions and their energies (electronic energies, gas phase; products apart; machine-learned potential, ±0.02 eV)

OC[CH:1]1C(F)=C[N:2]1S → OC/[CH:1]=C(F)/C=[N:2]/S (ring opening): broken C1–N2; reaction energy -0.92 eV

OC[CH:1]1C(F)=C[N:2]1S → OC/[CH:1]=C(F)\C=[N:2]\S (ring opening): broken C1–N2; reaction energy -0.96 eV

OC[CH:1]1C(F)=C[N:2]1S → OC/[CH:1]=C(F)/C=[N:2]\S (ring opening): broken C1–N2; reaction energy -0.87 eV

OCC1[C:1](F)=C[N:2]1[SH:3] → OC[C@H]1[C@:1](F)([SH:3])C=[N:2]1 ([1,3] shift of a group): broken N2–S3; formed C1–S3; reaction energy -0.75 eV

FC1=[CH:4]N(S)[CH:3]1[CH2:2][OH:1] → FC1=[CH:3]N(S)[CH2:4]1.[O:1]=[CH2:2] (loss of formaldehyde): broken O1–H5, C2–C3; formed C4–H5; reaction energy +1.00 eV

F[C:2]1=[CH:3]N(S)C1C[OH:1] → F[C@:2]12[C@H](C[O:1]1)N(S)[CH2:3]2 (rearrangement): broken O1–H4; formed O1–C2, C3–H4; reaction energy -0.14 eV